Isomers, calculated energies in kcal/mol (gas phase, electronic energies; best shapes found; machine-learned potential)

isomer,energy
CCC(C)C(C)=S,0.0
CC/C(C)=C(/C)S,2.5 ± 0.5
CC[C@@H]1C[C@@]1(C)S,11.3 ± 0.5

isomer,energy
OCC1BCCC1,0.0
BCCC/C=C/O,17.0 ± 0.5
BC(CO)CC=C,27.4 ± 0.5

isomer,energy
CP(C)C1C=CC2=C1CC=C2,0.0
CP(C)[C@@H]1C=CC2=CC=C[C@@H]21,3.5 ± 0.8
CP(C)C1C=CC12C=CC=C2,27.0 ± 0.8

isomer,energy
C/C(=C/CCO)C(C)N[SiH3],0.0
C[C@@H](/C=C/CO)[C@@H](C)N[SiH3],1.1 ± 0.7
CC(CC/C=C\CO)N[SiH3],3.0 ± 0.7
C[C@@H](N[SiH3])[C@H]1C[C@H]1CCO,7.6 ± 0.7

isomer,energy
O=C1C=CCCC1O,0.0
O=C1C=CCC(O)C1,1.9 ± 0.3
O=C1C[C@@H]2CC[C@H]1O2,4.0 ± 0.3
CCC1OC=CC1=O,5.8 ± 0.3
OC1=C2CCC(C1)O2,60.2 ± 0.3

isomer,energy
C/C(O)=C(\CN)CN=N,0.0
CC(=O)C1(CN)CN1N,5.4 ± 0.7
C=C(O)C1(CN)CN1N,16.3 ± 0.7
C[C@@]1(O)NN2C[C@@]21CN,18.1 ± 0.7